Calculated reactions (gas phase, electronic energies; from a machine-learned potential, ±0.019 eV)

reaction, barrier (eV)
CN(C)[SiH2]CN>>C=N.C[NH+](C)[SiH2-]  2.35
CN(C)[SiH2]CN>>CN(C)[SiH]1CN1.[H][H]  3.18
CN(C)[SiH2]CN>>C=NC.NC[SiH3]  3.64
CN(C)[SiH2]CN>>CN(C)/[SiH]=C\N.[H][H]  3.71
CN(C)[SiH2]CN>>CN1C[SiH]1CN.[H][H]  3.92
CN(C)[SiH2]CN>>CN(C)[SiH2]C=N.[H][H]  4.70